Reactions found by calculation (electronic energies, gas phase; products apart; from a machine-learned potential)

reactant: CN[C@:1](C)([NH2:2])[C@H:3]1C[S:4]1
product: CN[C@:1]1(C)[C@@H:3]([NH2:2])C[S:4]1
bonds: broken C1–N2, C3–S4; formed C1–S4, N2–C3
reaction energy: -1.0 ± 0.6 kcal/mol
barrier: 46.8 ± 0.6 kcal/mol

reactant: C[NH:1][C@@:2](C)([C@H]1CS1)[NH2:3]
product: C[C:2](C1CS1)=[NH:3].C[NH2:1]
bonds: broken N1–C2, N3–H4; formed N1–H4
reaction energy: 15.1 ± 0.6 kcal/mol
barrier: 55.3 ± 0.6 kcal/mol

reactant: CN[C@](C)(N)[C@H:1]1[CH2:2][S:3]1
product: CNC(C)(N)/[CH:1]=[CH:2]/[SH:3]
bonds: broken C1–S3, C2–H4; formed S3–H4
reaction energy: 4.6 ± 0.6 kcal/mol
barrier: 61.8 ± 2.1 kcal/mol

reactant: CN[C@](C)(N)[C@H:1]1[CH2:2][S:3]1
product: CNC(C)(N)[C:1](=[CH2:2])[SH:3]
bonds: broken C1–H4, C2–S3; formed S3–H4
reaction energy: 4.2 ± 0.6 kcal/mol
barrier: 63.0 ± 2.1 kcal/mol

reactant: CN[C@:1]([C@H]1CS1)([CH3:2])[NH2:3]
product: CN[C:1](C1CS1)=[CH2:2].[NH3:3]
bonds: broken C1–N3, C2–H4; formed N3–H4
reaction energy: 13.9 ± 0.6 kcal/mol
barrier: 72.1 ± 0.6 kcal/mol

reactant: CN[C@](C)(N)[C@H]1[CH2:1][S:2]1
product: CNC(C)(N)C1[CH-:1][SH+:2]1
bonds: broken C1–H3; formed S2–H3
reaction energy: 62.2 ± 0.6 kcal/mol
barrier: 73.1 ± 0.6 kcal/mol

---

reactant: F[C@@:1]12[CH2:2][C@@H:3]1[C@@:4]2(Cl)Br
product: F[C:1](=[CH2:2])/[CH:3]=[C:4](\Cl)Br
bonds: broken C1–C4, C2–C3
reaction energy: -30.8 ± 0.5 kcal/mol
barrier: 39.4 ± 0.5 kcal/mol

reactant: Cl[C@:4]1(Br)[C@:2]2([F:1])C[C@@H:3]21
product: Cl[C:4](Br)([F:1])[C:2]1=[CH:3]C1
bonds: broken F1–C2, C3–C4; formed F1–C4
reaction energy: 4.2 ± 0.5 kcal/mol
barrier: 71.5 ± 2.1 kcal/mol

---

reactant: NOC[C@H](O)C[C@@:1]1([Cl:2])[NH:3][O:4]1
product: NOCC(O)C[C:1]([NH:3][Cl:2])=[O:4]
bonds: broken C1–Cl2, N3–O4; formed Cl2–N3
reaction energy: -35.2 ± 0.7 kcal/mol
barrier: 37.5 ± 2.1 kcal/mol

reactant: NOC[C@H](O)[CH2:1][C@@:2]1(Cl)[NH:3][O:4]1
product: NOCC(O)[CH2:1][NH:3][C:2](Cl)=[O:4]
bonds: broken C1–C2, N3–O4; formed C1–N3
reaction energy: -65.2 ± 0.7 kcal/mol
barrier: 43.0 ± 2.1 kcal/mol

reactant: NOC[C@H](O)[CH2:1][C@@:2]1([Cl:3])NO1
product: NOCC(O)/[CH:1]=[C:2]1/NO1.[ClH:3]
bonds: broken C1–H4, C2–Cl3; formed Cl3–H4
reaction energy: 31.1 ± 0.7 kcal/mol
barrier: 58.4 ± 0.8 kcal/mol

reactant: NOC[C@H](O)[CH2:1][C@@:2]1(Cl)N[O:3]1
product: NOCC(O)/[CH:1]=[C:2](\Cl)N[OH:3]
bonds: broken C1–H4, C2–O3; formed O3–H4
reaction energy: 0.3 ± 0.7 kcal/mol
barrier: 72.8 ± 0.7 kcal/mol